Calculated barriers (electronic energies, gas phase; relative to separate molecules; closed-shell steps only; from a machine-learned potential)

C=C(C)C(C)=O.c1ccoc1
* CC(=O)[C@]1(C)C[C@@H]2C=C[C@H]1O2, Ea = 86 ± 2 kJ/mol
* CC1=C(C)O[C@H]2C=CO[C@H]2C1, Ea = 122 ± 2 kJ/mol
* C/C(O)=C(\C)Cc1ccoc1, Ea = 180 ± 2 kJ/mol
* CC(C)=C(C)Oc1ccco1, Ea = 246 ± 2 kJ/mol
* C=C(C)C(C)(O)c1ccoc1, Ea = 302 ± 2 kJ/mol

C/C=C/CCO.c1ccoc1
* C[C@H](/C=C\CO)[C@@H]1CC=CO1, Ea = 185 ± 2 kJ/mol

C/C=C/C=O.c1ccoc1
* C[C@H]1[C@H](C=O)[C@@H]2C=C[C@H]1O2, Ea = 86 ± 2 kJ/mol
* C[C@H]1[C@H](C=O)[C@H]2C=C[C@@H]1O2, Ea = 90 ± 2 kJ/mol
* C[C@H]1C=CO[C@@H]2C=CO[C@H]12, Ea = 117 ± 2 kJ/mol
* C/C=C/[C@H]1O[C@@H]2C=C[C@H]1O2, Ea = 122 ± 2 kJ/mol
* CC(/C=C\O)c1ccco1, Ea = 139 ± 2 kJ/mol
* CC(/C=C\O)c1ccoc1, Ea = 168 ± 2 kJ/mol
* C=C[C@H](C=O)[C@@H]1C=COC1, Ea = 185 ± 2 kJ/mol
* C=C[C@H](C=O)[C@@H]1CC=CO1, Ea = 191 ± 2 kJ/mol
* C/C=C/C(=O)C1C=CCO1, Ea = 214 ± 2 kJ/mol
* C[C@H](C=C=O)[C@@H]1C=COC1, Ea = 230 ± 2 kJ/mol
* C/C=C(/C=O)C1C=CCO1, Ea = 250 ± 2 kJ/mol

C/C=C\Oc1ccccc1.NN
* CCC(NN)Oc1ccccc1, Ea = 229 ± 4 kJ/mol
* C/C=C\OC1=CC(NN)CC=C1, Ea = 268 ± 4 kJ/mol

C/C=C\C(C)(C)C.NN
* CC(CC(C)(C)C)NN, Ea = 220 ± 3 kJ/mol
* CCC(NN)C(C)(C)C, Ea = 335 ± 3 kJ/mol

C=C(C)N.NN
* CC(C)(N)NN, Ea = 213 ± 2 kJ/mol